Isomers by computed energy, kcal/mol (electronic energies, gas phase; best shapes found; ±0.3 kcal/mol)

C=CC(C)OC(=O)CC#CC < CC#CCC(=O)OC/C=C/C < C=C[C@@H](C)O[C@@H]1C=C=C(C)O1
0.0, 0.4, 54.7

O=C1CC(CO)CO1 < O=CCCC(=O)CO < O=C1COCCCO1 < C=CCOC(=O)CO < C=CCO/C(O)=C\O
0.0, 12.7, 14.8, 17.2, 47.3